Computed reactant, transition state and product (gas phase, electronic energies; ±0.6 kcal/mol)

NC1C=CNC(N)(N)C1 → N=CCC(N)CC(=N)N

21
reactant, positions in Å
N -2.267 0.100 -0.954
C -1.318 0.905 -0.178
C -0.285 1.514 -1.082
C 1.025 1.269 -0.944
N 1.555 0.415 0.031
C 0.618 -0.592 0.543
N 0.262 -1.599 -0.463
N 1.166 -1.302 1.674
C -0.625 0.174 0.984
H -1.850 -0.803 -1.147
H -3.085 -0.087 -0.387
H -1.902 1.722 0.254
H -0.618 2.195 -1.850
H 1.755 1.757 -1.574
H 2.434 0.005 -0.250
H 0.394 -1.221 -1.393
H 0.853 -2.413 -0.364
H 1.340 -0.648 2.426
H 2.061 -1.712 1.430
H -0.308 0.907 1.730
H -1.310 -0.529 1.453

21
transition state, 39 kcal/mol above the reactant
N -2.396 0.325 -0.850
C -1.182 0.828 -0.203
C -0.132 1.035 -1.265
C 1.192 1.324 -0.915
N 1.710 1.085 0.276
C 0.332 -1.067 0.666
N 0.388 -1.505 -0.570
N 1.014 -1.643 1.670
C -0.701 -0.048 0.997
H -2.199 -0.538 -1.343
H -3.119 0.131 -0.171
H -1.456 1.784 0.254
H -0.507 1.427 -2.201
H 1.826 1.688 -1.729
H 2.707 1.277 0.255
H 0.179 -0.658 -1.245
H 1.163 -2.111 -0.804
H 1.102 -1.088 2.504
H 1.830 -2.183 1.435
H -0.293 0.582 1.783
H -1.567 -0.586 1.392

21
product, 1 kcal/mol relative to the reactant
N -2.190 0.048 -0.900
C -1.073 0.626 -0.156
C -0.019 1.052 -1.171
C 1.127 1.861 -0.659
N 1.258 2.206 0.561
C 0.205 -1.514 0.501
N -0.118 -2.107 -0.587
N 1.154 -1.961 1.396
C -0.519 -0.274 0.957
H -1.907 -0.873 -1.219
H -2.977 -0.092 -0.279
H -1.436 1.530 0.338
H -0.518 1.640 -1.946
H 1.852 2.159 -1.422
H 2.096 2.771 0.677
H 0.375 0.171 -1.686
H 0.454 -2.936 -0.739
H 1.560 -1.282 2.011
H 1.778 -2.685 1.085
H 0.144 0.318 1.587
H -1.353 -0.600 1.585

Changing bonds at start, saddle and product (Å; atoms numbered as listed): N5–C6 1.47, 2.59, 3.87; N7–H16 1.01, 1.10, 2.58; C3–H16 2.83, 1.72, 1.09